Calculated reactions (electronic energies, gas phase; relative to separate molecules; closed-shell steps only)

{"reactant": "C[C@@H]1C[C@]1(P)S.NCOC(N)=S", "reactions_kcal_mol": [{"product": "C[C@@H]1C[C@@]1(S)PS[C@@H](N)OCN", "barrier": 64.3, "error": 0.9, "type": "addition"}]}

{"reactant": "O[C@@H]1SC=C2CC[C@H]21", "reactions_kcal_mol": [{"product": "O=CC1CC/C1=C/S", "barrier": 45.5, "error": 0.6}, {"product": "O/C=C/C1(C=S)CC1", "barrier": 60.5, "error": 2.1}, {"product": "O=C[C@@H]1CC[C@@H]1C=S", "barrier": 60.9, "error": 0.6}, {"product": "O[C@H]1CCC2=CS[C@@H]21", "barrier": 61.9, "error": 0.6}, {"product": "C1=C2CCC2=CS1.O", "barrier": 63.5, "error": 0.6, "type": "loss of water"}, {"product": "O=CSC=C1CCC1", "barrier": 83.7, "error": 0.6}]}

{"reactant": "CCC(C)(CS)/N=C/C(N)N", "reactions_kcal_mol": [{"product": "CCC(C)(CS)/N=C/C=N.N", "barrier": 56.1, "error": 0.8, "type": "loss of ammonia"}, {"product": "CC[C@@](C)(CS)/N=[C-]/[C@H](N)[NH3+]", "barrier": 61.0, "error": 0.8, "type": "[1,3] hydrogen shift"}, {"product": "CCC(C)CS.N#CC(N)N", "barrier": 76.1, "error": 2.1}]}

{"reactant": "CNC1=CCN1.ClC1=C2CC12Cl", "reactions_kcal_mol": [{"product": "CN[C@@]12NC[C@@H]1[C@]21CC(Cl)=C1Cl", "barrier": -3.2, "error": 0.8}]}

{"reactant": "C=C1C2=CCCC1CS2", "reactions_kcal_mol": [{"product": "C1=C2CCCC=C2SC1", "barrier": 56.8, "error": 2.1, "type": "[1,3] shift of a group"}, {"product": "CC1=C2C=CCC1CS2", "barrier": 68.8, "error": 2.1, "type": "[1,5] hydrogen shift"}]}

{"reactant": "C[C@@]12N[C@@H]1[C@@H]2N.S=c1occn1Cl", "reactions_kcal_mol": [{"product": "C[C@]12[C@@H](N)[C@H]1N2[C@@H]1CN(Cl)C(=S)O1", "barrier": 37.8, "error": 0.9, "type": "addition"}, {"product": "C[C@@]12N[C@@H]1[C@@H]2N[C@@H]1CN(Cl)C(=S)O1", "barrier": 44.1, "error": 0.9, "type": "addition"}]}

{"reactant": "C=CCC1=CCCC(=N)S1", "reactions_kcal_mol": [{"product": "C=CC/C(S)=C/CCC#N", "barrier": 62.3, "error": 0.7}, {"product": "C=CC/C(S)=C/CC=C=N", "barrier": 68.5, "error": 0.7}, {"product": "C=C=N.C=CCC(=S)C=C", "barrier": 68.8, "error": 0.8, "type": "retro-[4+2] cycloaddition"}, {"product": "C=CCC(=S)CCCC#N", "barrier": 70.1, "error": 0.7}, {"product": "C=CC.N=C1CCC#CS1", "barrier": 79.9, "error": 0.7, "type": "loss of propene"}]}

{"reactant": "C/C(=C(/O)CS)C(C)S", "reactions_kcal_mol": [{"product": "C/C=C(/C)C(=O)CS.S", "barrier": 35.0, "error": 0.7, "type": "loss of hydrogen sulfide"}, {"product": "C[C@@H](S)[C@H](C)[C@@]1(O)CS1", "barrier": 46.4, "error": 0.6}, {"product": "C[C@H](S)[C@H](C)[C@@]1(O)CS1", "barrier": 48.5, "error": 0.7}, {"product": "C/C=C(C)\\C(O)=C\\S.S", "barrier": 56.2, "error": 0.7, "type": "loss of hydrogen sulfide"}, {"product": "C=C(O)C(=C)C(C)S.S", "barrier": 56.9, "error": 0.6, "type": "loss of hydrogen sulfide"}, {"product": "C=C/C(C)=C(\\O)CS.S", "barrier": 63.4, "error": 2.1, "type": "loss of hydrogen sulfide"}, {"product": "C=C(O)/C(C)=C(/C)S.S", "barrier": 67.1, "error": 2.1, "type": "loss of hydrogen sulfide"}, {"product": "C.C/C(=C/S)C(=O)CS", "barrier": 70.8, "error": 0.6, "type": "loss of methane"}]}

{"reactant": "O=NC(F)(F)SO", "reactions_kcal_mol": [{"product": "O=S1N(O)C1(F)F", "barrier": 15.3, "error": 0.6}, {"product": "FC(F)=S.O=NO", "barrier": 45.4, "error": 0.5}, {"product": "OSON=C(F)F", "barrier": 54.6, "error": 2.1, "type": "[1,3] shift of a group"}]}

{"reactant": "C[C@@H]1[C@@H](Cl)CO[C@@H]2NN12", "reactions_kcal_mol": [{"product": "C[C@@H]1C=CO[C@@H]2NN12.Cl", "barrier": 58.3, "error": 0.6, "type": "loss of hydrogen chloride"}, {"product": "CC1=CCOC2NN12.Cl", "barrier": 67.4, "error": 0.6, "type": "loss of hydrogen chloride"}, {"product": "C[C@H]([C@@H](Cl)CO)N1C=N1", "barrier": 69.3, "error": 0.7}]}

{"reactant": "CC[C@@H]1C=CCC(C)(C)[C@H]1C", "reactions_kcal_mol": [{"product": "CC[C@@H]1[C@H]2CC[C@](C)(C2)[C@H]1C", "barrier": 109.2, "error": 0.5}, {"product": "C=CC(/C=C\\CC(C)C)CC", "barrier": 110.2, "error": 0.5}, {"product": "C=C(C)C/C=C\\C(CC)CC", "barrier": 114.3, "error": 0.5}]}

{"reactant": "FN1CC1=S.O=NPC=S", "reactions_kcal_mol": [{"product": "FN1CC1[S-].O=[N+]=PC=S", "barrier": 21.6, "error": 2.1, "type": "hydrogen transfer between molecules"}]}